Calculated reactions, lowest barriers found (gas phase, no zero-point energy; products apart, ions in contact; ±3 kJ/mol)

CC(C)(C)C(F)C#[O+]

| product | barrier (kJ/mol) | reaction energy (kJ/mol) | kind |
|---|---|---|---|
| C[C+](C)C(C)C(=O)F | 131 | -32 |  |
| C[C+](C)C(C)(F)C=O | 191 | 30 |  |
| CC(=O)C(F)[C+](C)C | 206 | 9 | [1,3] shift of a group |
| C.CC(C)=C(F)C#[O+] | 286 | 45 | loss of methane |

* * *

CCCCC(N)=C=CS

| product | barrier (kJ/mol) | reaction energy (kJ/mol) | kind |
|---|---|---|---|
| CCCCC([NH3+])=C=C[S-] | 144 | 130 | [1,5] hydrogen shift |
| CCCC/C(N)=C/C=S | 163 | -128 | [1,3] hydrogen shift |
| CCCC/C(N)=C\C=S | 164 | -101 | [1,3] hydrogen shift |
| C#CC(=N)CCCC.S | 173 | 74 | loss of hydrogen sulfide |
| C=CCC.NC#CCS | 253 | 131 |  |
| CCCC.NC#CC=S | 345 | 96 |  |
| CC[C@@H]1CC(N)=C[C@H]1S | 414 | -137 |  |